Easiest reactions found, calculated (electronic energies, gas phase; relative to the pair in contact; products in contact; ±0.02 eV)

COC1CS1.[F-]

| product | reaction energy (eV) | barrier (eV) | kind |
|---|---|---|---|
| COC(F)C[S-] | -0.66 | 0.34 |  |
| CF.O=CC[S-] | -0.68 | 0.88 |  |
| C=COC.F[S-] | 0.65 | 1.05 |  |
| CO/C=C/[S-].F | -0.84 | 1.12 |  |
| C=C([S-])OC.F | -1.12 | 1.35 |  |
| [CH2-]SC(F)OC | 1.20 | 2.17 |  |

---

[F-].c1ccc(CC2CS2)cc1

| product | reaction energy (eV) | barrier (eV) | kind |
|---|---|---|---|
| FCC([S-])Cc1ccccc1 | -0.45 | 0.41 |  |
| FC(C[S-])Cc1ccccc1 | -0.45 | 0.50 |  |
| F.[S-]C/C=C/c1ccccc1 | -0.66 | 0.59 |  |
| C=C([S-])Cc1ccccc1.F | -0.87 | 1.55 |  |
| F.[S-]/C=C\Cc1ccccc1 | -0.87 | 1.61 |  |
| [CH2-]SC(F)Cc1ccccc1 | 1.44 | 2.29 |  |

---

COCC1CS1.[F-]

| product | reaction energy (eV) | barrier (eV) | kind |
|---|---|---|---|
| COCC([S-])CF | -0.60 | 0.20 |  |
| COCC(F)C[S-] | -0.62 | 0.42 |  |
| CO/C=C/C[S-].F | -0.21 | 0.49 |  |
| C=C([S-])COC.F | -1.06 | 1.34 |  |
| COC/C=C/[S-].F | -1.03 | 1.40 |  |
| C[O-].FCC1CS1 | 0.90 | 1.56 | substitution at carbon |